Computed reactions, easiest found (electronic energies, gas phase; relative to separate molecules; from a machine-learned potential, ±0.6 kcal/mol)

product, barrier, reaction energy (kcal/mol)

**C#N.N=C=NCCCO**
N#CN(C=N)CCCO	29.8	-15.7  (addition)
N#C/C(N)=N\CCCO	33.2	-22.4  (addition)
C=NC(=N)/N=C\CCO	46.3	-3.5  (addition)
N=CN=C=NCCCO	60.2	-7.2  (addition)